Easiest reactions found, calculated (electronic energies, gas phase; reactants and products apart; machine-learned potential, ±0.6 kcal/mol)

reactant: C1N=C1C1CO1.S=C/C=C\Cl
product: Cl[C@H]1C=CS[C@@]2([C@H]3CO3)CN12
barrier: 14.5 kcal/mol
reaction energy: -41.5 kcal/mol

reactant: C1N=C1C1CO1.S=C/C=C\Cl
product: S[C@H](/C=C\Cl)[C@@]1([C@H]2CO2)C=N1
barrier: 29.4 kcal/mol
reaction energy: -20.3 kcal/mol

reactant: C1N=C1C1CO1.S=C/C=C\Cl
product: Cl/C=C\CSN1C=C1C1CO1
barrier: 38.9 kcal/mol
reaction energy: 19.6 kcal/mol

reactant: C1N=C1C1CO1.S=C/C=C\Cl
product: S=CC[C@H](Cl)N1C=C1[C@@H]1CO1
barrier: 43.1 kcal/mol
reaction energy: 11.8 kcal/mol

---

reactant: CCC(F)/C(N)=N\C
product: CCC(F)C(=N)NC
barrier: 46.3 kcal/mol
reaction energy: -2.9 kcal/mol

reactant: CCC(F)/C(N)=N\C
product: C/C=C/C(N)=N\C.F
barrier: 67.8 kcal/mol
reaction energy: 11.4 kcal/mol

reactant: CCC(F)/C(N)=N\C
product: C=N/C(N)=C/CC.F
barrier: 74.7 kcal/mol
reaction energy: 19.7 kcal/mol

reactant: CCC(F)/C(N)=N\C
product: CC/C(F)=C(\[NH3+])[N-]C
barrier: 79.7 kcal/mol
reaction energy: 60.4 kcal/mol

reactant: CCC(F)/C(N)=N\C
product: CC/C(F)=C(/[NH3+])[N-]C
barrier: 80.9 kcal/mol
reaction energy: 55.2 kcal/mol

reactant: CCC(F)/C(N)=N\C
product: C=N/C(N)=C\F.CC
barrier: 90.1 kcal/mol
reaction energy: 36.7 kcal/mol

reactant: CCC(F)/C(N)=N\C
product: CCCF.CN=C=N
barrier: 99.3 kcal/mol
reaction energy: 22.9 kcal/mol